Calculated reactions (electronic energies, gas phase; closed-shell steps only; ±0.03 eV)

Reactant: C#CC[C@H]1C=C[C@H](CN)C=C1
Product: C#CCC1C=CC=CC1.C=N
Barrier: 2.13 eV

Reactant: C#CC[C@H]1C=C[C@H](CN)C=C1
Product: C#CCC1=C[C@@H]2[C@@H](CN)[C@@H]2C1
Barrier: 2.97 eV

Reactant: C#CC[C@H]1C=C[C@H](CN)C=C1
Product: C=C=C.NCC1C=C=CC=C1
Barrier: 3.54 eV

---

Reactant: CS[C@H]1C=C[C@H](Cl)C=C1
Product: CSc1ccccc1.Cl
Barrier: 1.47 eV

Reactant: CS[C@H]1C=C[C@H](Cl)C=C1
Product: CS.Clc1ccccc1
Barrier: 1.78 eV

Reactant: CS[C@H]1C=C[C@H](Cl)C=C1
Product: C=S.ClC1C=CC=CC1
Barrier: 1.83 eV

---

Reactant: C=C[C@H]1C=C[C@@H](c2ccco2)C=C1
Product: C=CC1=C[C@@H]2[C@H](C1)[C@@H]2c1ccco1
Barrier: 2.52 eV

Reactant: C=C[C@H]1C=C[C@@H](c2ccco2)C=C1
Product: C=C[C@@H]1[C@@H]2C=C(c3ccco3)C[C@H]12
Barrier: 2.78 eV

---

Reactant: C=C[C@H]1C=C[C@@H](N)C=C1
Product: C=CC1=C[C@@H]2[C@H](N)[C@@H]2C1
Barrier: 2.37 eV

Reactant: C=C[C@H]1C=C[C@@H](N)C=C1
Product: C=C[C@@H]1[C@@H]2C=C(N)C[C@H]12
Barrier: 2.66 eV

---

Reactant: N[C@H]1C=C[C@@H](c2ccccc2)C=C1
Product: NC1=C[C@@H]2[C@H](C1)[C@@H]2c1ccccc1
Barrier: 2.74 eV

---

Reactant: C=CC[C@H]1C=C[C@H](SC)C=C1
Product: C=CC[C@@H]1C=CC=C[C@H]1SC
Barrier: 1.92 eV

Reactant: C=CC[C@H]1C=C[C@H](SC)C=C1
Product: C=CCC1=C[C@@H]2[C@H](C1)[C@H]2SC
Barrier: 2.96 eV